Computed activation energies (electronic energies, gas phase; closed-shell steps only)

CCN(C)/C(N)=C/N

| product | barrier (kJ/mol) |
|---|---|
| CCN(C)/C([NH3+])=C/[NH-] | 166 ± 2 |
| CC[NH+](C)/C([NH-])=C/N | 206 ± 2 |
| C/N=C(\N)CN.C=C | 219 ± 2 |
| C/N=C(/N)CN.C=C | 221 ± 2 |
| CCN(C)C(=N)CN | 285 ± 3 |
| CCN(C)C(=N)C=N.[H][H] | 297 ± 2 |

C[C@@H]([SiH3])[C@@H]1CCCC[C@@]1(C)N

| product | barrier (kJ/mol) |
|---|---|
| C.C[C@@H]([SiH3])[C@@H]1CCCC=C1N | 394 ± 9 |